Calculated reaction energies (gas phase, electronic energies; products apart)

From CC[C@@](N)(O)[C@@H](C)Cl
* CCC(=O)C(C)Cl.N, ΔE 45 ± 2 kJ/mol
* C=CC(N)(O)CC.Cl, ΔE 99 ± 2 kJ/mol
* CCC(=N)C(C)Cl.O, ΔE 63 ± 2 kJ/mol
* CCC(N)=O.CCCl, ΔE 5 ± 2 kJ/mol
* C[CH-][C@@]([NH3+])(O)[C@@H](C)Cl, ΔE 304 ± 2 kJ/mol
* CC.CC(Cl)C(=N)O, ΔE 53 ± 2 kJ/mol

From CSC1CS1
* C/[S+]=C/C[S-], ΔE 171 ± 8 kJ/mol
* CS/C=C/S, ΔE 5 ± 1 kJ/mol
* CSCC=S, ΔE 2 ± 1 kJ/mol
* C=C(S)SC, ΔE 2 ± 2 kJ/mol
* CC1CSS1, ΔE -22 ± 2 kJ/mol

From [SiH3]C1CS1
* C=CS[SiH3], ΔE -43 ± 1 kJ/mol
* [SiH3]/C=C/S, ΔE 4 ± 1 kJ/mol
* [SiH2]=CCS, ΔE 93 ± 1 kJ/mol
* C1CS[SiH2]1, ΔE -101 ± 1 kJ/mol
* [SiH3]C1[CH-][SH+]1, ΔE 262 ± 1 kJ/mol